Computed reactions, easiest found (gas phase, electronic energies; products apart; from a machine-learned potential, ±0.7 kcal/mol)

From CC[C@]1(Br)SCN[C@]1(C)Cl
→ Br.C/C=C1\SCNC1(C)Cl: barrier 25.9 kcal/mol, reaction energy +14.4 kcal/mol  (loss of hydrogen bromide)
→ CCC(Br)SC/N=C(/C)Cl: barrier 73.1 kcal/mol, reaction energy +9.1 kcal/mol